Isomers by computed energy, kcal/mol (gas phase, electronic energies; best shapes found; ±0.5 kcal/mol)

NCC(=O)/C=C\F < NC/C(C=O)=C/F < NC[C@@]12O[C@@H]1[C@H]2F
0, 1, 57